Lowest calculated barriers found (gas phase, no zero-point energy; reactants and products apart; closed-shell steps only)

{
 "reactant": "C=C(C)/C=C/Br.O=C(Br)NON1OO1",
 "reactions_kcal_mol": [
  {
   "product": "CC1=C[C@@H](Br)O[C@](Br)(NON2OO2)C1",
   "barrier": 29.9,
   "reaction_energy": -14.9,
   "error": 1.0,
   "type": "[4+2] cycloaddition"
  },
  {
   "product": "CC1=C[C@@H](Br)[C@](Br)(NON2OO2)OC1",
   "barrier": 33.5,
   "reaction_energy": -13.3,
   "error": 1.0,
   "type": "[4+2] cycloaddition"
  }
 ]
}

---

{
 "reactant": "C[C@@H]1OC[C@@H](O)[C@H](O)O1",
 "reactions_kcal_mol": [
  {
   "product": "C[C@@H](O)OC[C@@H](O)C=O",
   "barrier": 48.6,
   "reaction_energy": 6.7,
   "error": 0.4
  },
  {
   "product": "CC(OCO)OCC=O",
   "barrier": 102.6,
   "reaction_energy": 17.8,
   "error": 0.4
  }
 ]
}

---

{
 "reactant": "CCC#CC1CCC=N1",
 "reactions_kcal_mol": [
  {
   "product": "CCC1=C2[C@@H]3CC[C@H]1N23",
   "barrier": 72.4,
   "reaction_energy": 52.4,
   "error": 0.7
  }
 ]
}

---

{
 "reactant": "C/N=C/C(CF)=N\\C",
 "reactions_kcal_mol": [
  {
   "product": "C=N/C(=C\\NC)CF",
   "barrier": 32.6,
   "reaction_energy": -3.0,
   "error": 0.6,
   "type": "[1,5] hydrogen shift"
  },
  {
   "product": "C/N=C/C(=C\\F)NC",
   "barrier": 64.8,
   "reaction_energy": -0.2,
   "error": 0.6,
   "type": "[1,3] hydrogen shift"
  },
  {
   "product": "C=NC(=C)/C=N/C.F",
   "barrier": 83.5,
   "reaction_energy": 8.8,
   "error": 0.7,
   "type": "loss of hydrogen fluoride"
  }
 ]
}

---

{
 "reactant": "C[C@]1(/C=C\\O)[C@H]2C[C@]21C",
 "reactions_kcal_mol": [
  {
   "product": "C/C(=C\\C=O)C1(C)CC1",
   "barrier": 28.0,
   "reaction_energy": -24.6,
   "error": 0.4
  },
  {
   "product": "C/C(=C/C=O)C1(C)CC1",
   "barrier": 30.2,
   "reaction_energy": -24.3,
   "error": 0.4
  },
  {
   "product": "CC1=CC1/C(C)=C\\CO",
   "barrier": 57.2,
   "reaction_energy": 12.6,
   "error": 0.4
  }
 ]
}

---

{
 "reactant": "C=C/C(OC)=C(/CCN)OC",
 "reactions_kcal_mol": [
  {
   "product": "C=CC(=O)C(C)(CCN)OC",
   "barrier": 76.3,
   "reaction_energy": -20.0,
   "error": 2.1,
   "type": "[1,3] shift of a group"
  }
 ]
}

---

{
 "reactant": "C=C[C@@H](PC)[C@]1(C)CCN1",
 "reactions_kcal_mol": [
  {
   "product": "C=C.C=CC(PC)C(C)=N",
   "barrier": 63.1,
   "reaction_energy": 10.4,
   "error": 2.1,
   "type": "retro-[2+2] cycloaddition"
  },
  {
   "product": "C/C=C/PC.CC1=CCN1",
   "barrier": 64.0,
   "reaction_energy": 25.0,
   "error": 0.8
  }
 ]
}

---

{
 "reactant": "C/N=C/CN.CCCC(O)O",
 "reactions_kcal_mol": [
  {
   "product": "CCC[C@@H](O)O[C@H](CN)NC",
   "barrier": 37.9,
   "reaction_energy": -15.5,
   "error": 0.8,
   "type": "addition"
  }
 ]
}